Easiest reactions found, calculated (electronic energies, gas phase; reactants and products apart; closed-shell steps only; from a machine-learned potential)

C=CO.CC(=O)OC(=O)CF

| product | barrier (kcal/mol) | reaction energy (kcal/mol) |
|---|---|---|
| CC(=O)OC(O)(CF)CC=O | 14.5 ± 0.8 | -22.4 ± 0.8 |
| CC(O)(CC=O)OC(=O)CF | 17.6 ± 0.8 | -18.7 ± 0.8 |
| C=COC(O)(CF)OC(C)=O | 36.6 ± 0.8 | -10.2 ± 0.8 |
| C=COC(C)(O)OC(=O)CF | 39.8 ± 0.8 | -9.2 ± 0.8 |
| CC(=O)O/C(=C\F)OC(C)O | 40.3 ± 0.8 | -3.1 ± 0.8 |

C=C(C)CF.O

| product | barrier (kcal/mol) | reaction energy (kcal/mol) |
|---|---|---|
| CC(C)(O)CF | 54.4 ± 0.4 | -17.4 ± 0.4 |
| C=C(C)CO.F | 56.5 ± 0.5 | 0.4 ± 0.4 |
| CC(CO)CF | 60.0 ± 0.4 | -11.4 ± 0.4 |

C=C1C=C(S)O1.C=C=CC1CS1

| product | barrier (kcal/mol) | reaction energy (kcal/mol) |
|---|---|---|
| C=C1OC(=S)[C@H]1C/C=C\[C@@H]1CS1 | 20.4 ± 0.8 | -57.0 ± 0.8 |
| C=C1OC(=S)[C@H]1/C(C)=C/[C@@H]1CS1 | 20.8 ± 0.8 | -60.0 ± 0.8 |
| C=C(C[C@H]1CS1)[C@@H]1C(=C)OC1=S | 22.0 ± 0.8 | -57.2 ± 0.8 |
| C=C1CC2=C[C@](S)(O2)[C@@H]1[C@@H]1CS1 | 32.7 ± 0.8 | -16.4 ± 0.8 |

C=CC(=C)OC.FCOC(F)(F)F

| product | barrier (kcal/mol) | reaction energy (kcal/mol) |
|---|---|---|
| CO/C(C)=C/CC(F)OC(F)(F)F | 57.2 ± 0.9 | -26.4 ± 0.9 |
| C=CC(CCF)(OC)OC(F)(F)F | 77.6 ± 0.9 | -15.2 ± 0.9 |
| C=C[C@](C)(OC)[C@@H](F)OC(F)(F)F | 77.9 ± 0.9 | -19.4 ± 0.9 |
| C=C(OC)C(F)CC(F)(F)OCF | 101.3 ± 1.0 | -12.0 ± 0.9 |